Calculated start, saddle point and product (gas phase, electronic energies; ±3 kJ/mol)

C=COC(=C)OCC=N → C=CNCC(=O)OC=C ([3,3] sigmatropic shift)

Start (Å)
C -1.06 2.63 -1.17
C -1.31 1.36 -0.84
O -0.91 0.86 0.38
C -0.96 -0.50 0.50
C -1.56 -1.09 1.52
O -0.34 -1.19 -0.50
C 1.02 -0.82 -0.73
C 1.89 -1.23 0.43
N 2.80 -0.45 0.85
H -1.42 3.00 -2.11
H -0.53 3.29 -0.50
H -1.83 0.66 -1.48
H -1.50 -2.16 1.63
H -2.12 -0.50 2.22
H 1.13 0.25 -0.90
H 1.31 -1.37 -1.62
H 1.68 -2.22 0.85
H 3.32 -0.89 1.61

Saddle point (Å), 120 kJ/mol above the start
C -1.14 2.75 -1.25
C -1.30 1.47 -0.93
O -0.97 1.02 0.32
C -0.85 -0.34 0.48
C -0.64 -0.77 1.78
O -0.72 -1.09 -0.53
C 1.19 -1.01 -0.97
C 1.65 -1.54 0.24
N 1.62 -0.75 1.29
H -1.45 3.09 -2.22
H -0.71 3.45 -0.55
H -1.71 0.72 -1.60
H -0.63 -1.83 1.96
H -0.74 -0.08 2.60
H 1.20 0.06 -1.10
H 1.16 -1.62 -1.86
H 1.80 -2.61 0.32
H 1.84 -1.27 2.14

Product (Å), -122 kJ/mol from the start
C -0.75 3.03 -1.00
C -1.25 1.80 -0.87
O -0.70 0.94 0.06
C -1.21 -0.30 0.11
C -0.53 -1.15 1.18
O -2.12 -0.70 -0.56
C 1.56 -1.67 -0.74
C 1.80 -1.20 0.49
N 0.84 -0.82 1.41
H -1.18 3.70 -1.72
H 0.08 3.36 -0.40
H -2.07 1.40 -1.44
H -0.67 -2.19 0.87
H -1.09 -0.99 2.09
H 0.57 -1.83 -1.14
H 2.39 -1.89 -1.39
H 2.81 -1.05 0.83
H 1.14 -0.78 2.36

Bond lengths, start to saddle to product (Å; atoms in order): O6–C7 1.43, 1.97, 3.81; C5–N9 4.46, 2.30, 1.43


C#CC(CN)C(=O)C(C)=O → C#C[C@@H]1CN[C@@](C)(O)C1=O

Start (Å)
C 3.07 1.78 0.56
C 1.94 1.38 0.42
C 0.58 0.89 0.29
C 0.03 0.42 1.65
N -1.27 -0.22 1.44
C 0.48 -0.30 -0.66
O 1.34 -1.13 -0.78
C -0.82 -0.42 -1.46
C -1.11 -1.76 -2.05
O -1.53 0.55 -1.60
H 4.07 2.13 0.67
H -0.07 1.68 -0.10
H 0.72 -0.31 2.05
H 0.01 1.28 2.33
H -1.96 0.45 1.14
H -1.60 -0.63 2.31
H -2.03 -1.73 -2.62
H -1.18 -2.50 -1.25
H -0.27 -2.07 -2.69

Saddle point (Å), 141 kJ/mol above the start
C 3.29 1.41 0.96
C 2.15 1.26 0.61
C 0.77 1.04 0.20
C -0.12 0.50 1.32
N -1.28 -0.09 0.61
C 0.58 -0.03 -0.89
O 1.42 -0.45 -1.64
C -0.89 -0.44 -0.85
C -1.15 -1.88 -1.23
O -1.65 0.51 -1.44
H 4.30 1.55 1.26
H 0.34 1.96 -0.20
H 0.41 -0.28 1.87
H -0.45 1.26 2.02
H -1.91 0.64 -0.08
H -1.76 -0.81 1.13
H -2.22 -2.09 -1.13
H -0.57 -2.58 -0.62
H -0.86 -2.01 -2.27

Product (Å), -18 kJ/mol from the start
C 3.34 0.84 0.97
C 2.17 0.95 0.70
C 0.76 1.05 0.38
C -0.19 0.36 1.36
N -1.39 0.18 0.54
C 0.38 0.39 -0.95
O 1.02 0.39 -1.97
C -0.99 -0.29 -0.77
C -0.83 -1.79 -0.90
O -1.92 0.10 -1.75
H 4.37 0.74 1.19
H 0.47 2.10 0.29
H 0.26 -0.59 1.69
H -0.40 0.97 2.23
H -2.21 0.99 -1.52
H -2.07 -0.43 0.97
H -1.79 -2.27 -0.76
H -0.12 -2.17 -0.16
H -0.46 -2.03 -1.90

Changing bonds at start, saddle and product (Å; atoms numbered as listed): N5–H15 1.01, 1.19, 2.36; N5–C8 2.94, 1.56, 1.45; O10–H15 2.77, 1.39, 0.96


C=CSSC(C)NN → C/C=N/N.C=C[SH]=S

Start (Å)
C -1.65 -0.81 -2.71
C -0.42 -0.47 -2.36
S -0.07 1.07 -1.57
S 1.58 0.68 -0.46
C 0.85 0.06 1.15
C 0.17 -1.28 0.96
N -0.06 0.98 1.77
N 0.44 2.29 2.01
H -1.83 -1.72 -3.27
H -2.51 -0.20 -2.46
H 0.45 -1.07 -2.59
H 1.74 -0.03 1.77
H -0.16 -1.65 1.93
H 0.85 -2.00 0.51
H -0.70 -1.18 0.31
H -0.90 1.07 1.21
H 0.95 2.27 2.88
H 1.09 2.55 1.27

Saddle point (Å), 151 kJ/mol above the start
C -2.14 -0.33 -2.47
C -0.90 -0.34 -2.00
S -0.14 1.12 -1.34
S 1.80 0.70 -1.20
C 1.02 -0.09 1.37
C 0.73 -1.52 1.05
N 0.03 0.75 1.44
N 0.38 2.09 1.68
H -2.59 -1.23 -2.86
H -2.74 0.57 -2.47
H -0.26 -1.21 -2.00
H 2.01 0.21 1.69
H 0.71 -2.10 1.98
H 1.50 -1.93 0.41
H -0.24 -1.61 0.57
H -0.46 0.83 0.15
H -0.24 2.45 2.40
H 1.34 2.18 1.97

Product (Å), 130 kJ/mol from the start
C -1.89 -0.06 -3.06
C -1.00 -0.23 -2.09
S -0.21 1.18 -1.36
S 1.73 0.80 -1.36
C 0.98 -0.21 1.63
C 0.79 -1.66 1.34
N -0.02 0.56 1.79
N 0.25 1.92 1.93
H -2.36 -0.92 -3.53
H -2.17 0.92 -3.41
H -0.66 -1.19 -1.72
H 2.00 0.18 1.69
H 1.29 -2.28 2.08
H 1.22 -1.89 0.36
H -0.27 -1.89 1.34
H -0.61 0.89 -0.09
H -0.42 2.32 2.57
H 1.20 2.11 2.24

Bond lengths, start to saddle to product (Å; atoms in order): S4–C5 1.87, 2.80, 3.25; N7–H16 1.01, 1.38, 2.00; S3–H16 2.90, 1.55, 1.36